Computed reactions and their energies (electronic energies, gas phase; products apart; closed-shell steps only; machine-learned potential, ±3 kJ/mol)

reactant: CS([CH2:1]SSCc1cccs1)=[O:2]
product: C[S+]([CH-:1]SSCc1cccs1)[OH:2]
bonds: broken C1–H3; formed O2–H3
reaction energy: 89 kJ/mol

reactant: c1csc(CSSCS([CH3:1])=[O:2])c1
product: c1csc(CSSC[S+]([CH2-:1])[OH:2])c1
bonds: broken C1–H3; formed O2–H3
reaction energy: 129 kJ/mol

reactant: CS(=O)[CH2:1][S:2]SC[c:3]1scc[cH:4]1
product: CS(=O)[CH-:1][S+:2]1SC[C:3]12SC=C[CH2:4]2
bonds: broken C1–H5; formed S2–C3, C4–H5
reaction energy: 224 kJ/mol

reactant: CS([CH2:1]SSC[c:3]1scc[cH:4]1)=[O:2]
product: C[S+]1[CH-:1]SSC[C:3]2(SC=C[CH2:4]2)[O:2]1
bonds: broken C1–H5; formed O2–C3, C4–H5
reaction energy: 173 kJ/mol

reactant: N#CCCSSC[CH2:1][CH2:2][OH:3]
product: N#CCCSSC[CH:1]=[CH2:2].[OH2:3]
bonds: broken C1–H4, C2–O3; formed O3–H4
reaction energy: 51 kJ/mol

reactant: N#CCC[S:1][S:2][CH2:3]CCO
product: N#CCC[SH:1].OCC[CH:3]=[S:2]
bonds: broken S1–S2, C3–H4; formed S1–H4
reaction energy: 113 kJ/mol

reactant: OCCCSSC[CH2:1]C#[N:2]
product: OCCCSSC[CH:1]=C=[NH:2]
bonds: broken C1–H3; formed N2–H3
reaction energy: 112 kJ/mol

reactant: N#CCCSSC[CH2:1][CH2:2][OH:3]
product: N#CCCSSC[CH3:1].[CH2:2]=[O:3]
bonds: broken C1–C2, O3–H4; formed C1–H4
reaction energy: 77 kJ/mol